Calculated reactions and barriers (gas phase, electronic energies; products apart; machine-learned potential, ±3 kJ/mol)

[SiH3]C=[C:4]=C(CBS)[S:3][S:2][CH3:1]>>[CH2:1]=[S:2].[SiH3]/C=[CH:4]/C(CBS)=[S:3]
broken C1–H5, S2–S3; formed C4–H5
Ea = 170 kJ/mol, ΔE 76 kJ/mol